Lowest calculated barriers found (gas phase, no zero-point energy; reactants and products apart; from a machine-learned potential, ±0.5 kcal/mol)

reaction, barrier, reaction energy (kcal/mol)
C#CCC(=C)Cl.CC/N=C(/O)Cl -> C=C(Cl)C/C=C/C(O)(Cl)/N=C/C | 37 | -31
C#CCC(=C)Cl.CC/N=C(/O)Cl -> C=C(Cl)CC(=C)C(O)(Cl)/N=C/C | 37 | -33
CC(=S)C(=C=O)N1CO1 -> CC(=S)/C(C=O)=N/C=O | 11 | -55
CC(=S)C(=C=O)N1CO1 -> C[C-]1[S+]2N3COC(=O)C132 | 14 | -47
CC(=S)C(=C=O)N1CO1 -> CC1=C2C(=O)ON2CS1 | 35 | -26
CC(=S)C(=C=O)N1CO1 -> CC(=S)C1=NOCC1=O | 51 | -35
C=C=COCOCC -> C#CC.CCOC=O | 47 | -15
C=C=COCOCC -> C=C(C=O)COCC | 59 | -32
C=C=COCOCC -> C=C.C=C=COCO | 73 | +17
C=C=COCOCC -> C#CCOCOCC | 75 | +5
CC#C/C=C(\C)C(C)(O)P -> CC#C/C=C(\C)C(C)=P.O | 51 | +7
CC#C/C=C(\C)C(C)(O)P -> C.CC#C/C=C(\C)C(=O)P | 89 | +6
C=C(O)CC1=CCO1 -> C=CC(=O)CC(=C)O | 29 | -27
C=C(O)CC1=CCO1 -> C=C1CCO1.C=C=O | 35 | +12
C=C(O)CC1=CCO1 -> C[C@@]1(O)C[C@@]12C=CO2 | 59 | +16
C=C(O)CC1=CCO1 -> C=C(O)C=C=CCO | 82 | -1
O=C=C=C1OCS1 -> C=S.O=C=C=C=O | 39 | -5
O=C=C=C1OCS1 -> C=O.O=C=C=C=S | 42 | -2